Easiest reactions found, calculated (electronic energies, gas phase; relative to separate molecules; products apart, ions in contact)

From CCc1onnc1Br.Nc1cocn1
  CC[C@]12ON=N[C@@]1(Br)[C@@H]1N=C(N)[C@H]2O1   Ea = 101 ± 4 kJ/mol; ΔE = -38 ± 4 kJ/mol  ([4+2] cycloaddition)
  CC[C@H]1ON=N[C@]1(Br)[C@H]1OC=NC1=N   Ea = 205 ± 4 kJ/mol; ΔE = -1 ± 4 kJ/mol  (addition)


From C=C(F)[Si]1(C)CO1
  C=C1OC[Si]1(C)F   Ea = 147 ± 2 kJ/mol; ΔE = -143 ± 2 kJ/mol
  C=[O+][Si-](C)C(=C)F   Ea = 196 ± 9 kJ/mol; ΔE = +170 ± 9 kJ/mol  (ring opening)
  C=C(F)[SiH](C)C=O   Ea = 261 ± 2 kJ/mol; ΔE = +43 ± 2 kJ/mol
  C=C(F)[Si](=C)CO   Ea = 281 ± 2 kJ/mol; ΔE = +164 ± 2 kJ/mol


From O=C/C=C/O.[CH2-][S+](C)C
  C[S+](C)C.O=C/C=C\[O-]   Ea = -24 ± 3 kJ/mol; ΔE = -77 ± 3 kJ/mol  (hydrogen transfer between molecules)


From CC(C)(F)OC(C)(C)C(N)=O
  CC(C)(F)OC(C)(C)C(=N)O   Ea = 217 ± 3 kJ/mol; ΔE = +65 ± 3 kJ/mol  ([1,3] hydrogen shift)
  C=C(C)F.CC(C)(O)C(N)=O   Ea = 304 ± 3 kJ/mol; ΔE = +88 ± 3 kJ/mol
  CC(C)OC(C)(C)F.N=C=O   Ea = 391 ± 3 kJ/mol; ΔE = +64 ± 3 kJ/mol  (loss of isocyanic acid)


From CC(=O)CF.CC1(OP)CO1
  C[C@]1(OP[C@](C)(O)CF)CO1   Ea = 120 ± 3 kJ/mol; ΔE = -72 ± 3 kJ/mol  (addition)
  C[C@H](CF)OPO[C@@]1(C)CO1   Ea = 206 ± 3 kJ/mol; ΔE = -124 ± 3 kJ/mol  (addition)


From CO[C]C1=CC1N
  C#C/C(=C/N)OC   Ea = 79 ± 2 kJ/mol; ΔE = -248 ± 2 kJ/mol
  C[OH+]C#C/C=C/[NH-]   Ea = 134 ± 2 kJ/mol; ΔE = +42 ± 2 kJ/mol


From C=CC/C=C/O.[CH2-][S+](C)C
  CSC.O/C=C/CC1CC1   Ea = 113 ± 3 kJ/mol; ΔE = -198 ± 3 kJ/mol


From COC(C)(N)/C(F)=C\Cl
  C/C(N)=C(\F)CCl.C=O   Ea = 191 ± 3 kJ/mol; ΔE = +25 ± 3 kJ/mol  (loss of formaldehyde)
  CC(=N)/C(F)=C\Cl.CO   Ea = 215 ± 3 kJ/mol; ΔE = +50 ± 3 kJ/mol  (loss of methanol)
  COC(Cl)/C(F)=C(\C)N   Ea = 241 ± 3 kJ/mol; ΔE = -28 ± 3 kJ/mol  ([1,3] shift of a group)
  COC(C)=N.F/C=C/Cl   Ea = 262 ± 3 kJ/mol; ΔE = +31 ± 3 kJ/mol
  C=C(OC)/C(F)=C\Cl.N   Ea = 325 ± 3 kJ/mol; ΔE = +65 ± 3 kJ/mol  (loss of ammonia)
  COC(C)(N)C#CCl.F   Ea = 326 ± 3 kJ/mol; ΔE = +119 ± 3 kJ/mol  (loss of hydrogen fluoride)